Lowest calculated barriers found (electronic energies, gas phase; products apart; closed-shell steps only; machine-learned potential)

{"reactant": "O=C1C(=O)C1[SiH]1ON1O", "reactions_ev": [{"product": "O=C=C[SiH]1ON1O.[C-]#[O+]", "barrier": 0.14, "reaction_energy": -1.99, "error": 0.03, "type": "retro-[2+1] cycloaddition"}, {"product": "O=N[SiH](O)C1C(=O)C1=O", "barrier": 0.76, "reaction_energy": -1.64, "error": 0.09}]}

{"reactant": "C=N[C@H](C)C(=C)[C@@H](C)NN", "reactions_ev": [{"product": "C#N.C/C=C(/C)C(C)NN", "barrier": 1.92, "reaction_energy": 0.08, "error": 0.03, "type": "loss of hydrogen cyanide"}, {"product": "C#N.C/C=C(\\C)C(C)NN", "barrier": 2.08, "reaction_energy": 0.03, "error": 0.03, "type": "loss of hydrogen cyanide"}, {"product": "C=NC(C)/C(C)=C/C.N=N", "barrier": 2.27, "reaction_energy": 0.68, "error": 0.03}, {"product": "C=NC(C)C(=C)C(C)=N.N", "barrier": 2.71, "reaction_energy": -0.79, "error": 0.03, "type": "loss of ammonia"}, {"product": "C=N/C(C)=C(/C)C(C)NN", "barrier": 3.59, "reaction_energy": -0.11, "error": 0.03, "type": "[1,3] hydrogen shift"}]}

{"reactant": "C=C(OCF)C1(CO)CCN1", "reactions_ev": [{"product": "C/C(OCF)=C1/CCN1.C=O", "barrier": 1.95, "reaction_energy": 1.08, "error": 0.03, "type": "loss of formaldehyde"}, {"product": "C=C(CO)C(=C)OCF.C=N", "barrier": 2.86, "reaction_energy": 0.78, "error": 0.09, "type": "retro-[2+2] cycloaddition"}, {"product": "C[C@]1(OCF)N2CC[C@]21CO", "barrier": 3.05, "reaction_energy": 0.35, "error": 0.03}]}